Easiest reactions found, calculated (gas phase, no zero-point energy; relative to separate molecules; products apart, ions in contact; closed-shell steps only)

reactant: CCCC1(NC)N2CN1C2
product: C=NC/N=C(\CCC)NC
barrier: 0.68 ± 0.03 eV
reaction energy: -2.80 ± 0.03 eV

reactant: CCCC1(NC)N2CN1C2
product: C=NC/N=C(/CCC)NC
barrier: 1.37 ± 0.09 eV
reaction energy: -2.75 ± 0.03 eV

* * *

reactant: C=C(C)C(=N)CNC
product: CC1=C([NH-])C[NH+](C)C1
barrier: 1.96 ± 0.02 eV
reaction energy: 1.57 ± 0.02 eV

* * *

reactant: ClC#CCC1CP1
product: C=C=C(Cl)PC=C
barrier: 1.92 ± 0.02 eV
reaction energy: -0.20 ± 0.02 eV

reactant: ClC#CCC1CP1
product: ClC1=C2CC2CP1
barrier: 2.50 ± 0.09 eV
reaction energy: -0.03 ± 0.02 eV

reactant: ClC#CCC1CP1
product: PC/C=C/C#CCl
barrier: 2.58 ± 0.02 eV
reaction energy: 0.05 ± 0.02 eV

reactant: ClC#CCC1CP1
product: C1=CP1.C=C=CCl
barrier: 2.83 ± 0.02 eV
reaction energy: 1.67 ± 0.02 eV

* * *

reactant: C/C(=C/O)[C@@](C)(P)[C@H](C)O
product: C/C(P)=C(\C)CO.CC=O
barrier: 2.16 ± 0.03 eV
reaction energy: 0.72 ± 0.03 eV

reactant: C/C(=C/O)[C@@](C)(P)[C@H](C)O
product: C/C(C=O)=C(\C)C(C)O.P
barrier: 2.16 ± 0.03 eV
reaction energy: 0.57 ± 0.03 eV

reactant: C/C(=C/O)[C@@](C)(P)[C@H](C)O
product: C/C(=C/O)C(C)P.CC=O
barrier: 3.73 ± 0.03 eV
reaction energy: 0.59 ± 0.03 eV

reactant: C/C(=C/O)[C@@](C)(P)[C@H](C)O
product: C[C@@H]1[C@H](O)C[C@H](O)[C@]1(C)P
barrier: 4.58 ± 0.03 eV
reaction energy: -0.58 ± 0.03 eV

* * *

reactant: O=CC(S)=C=CF
product: OC1C(=S)/C1=C\F
barrier: 1.52 ± 0.02 eV
reaction energy: 1.03 ± 0.02 eV

reactant: O=CC(S)=C=CF
product: O/C=C1\S\C1=C/F
barrier: 1.79 ± 0.09 eV
reaction energy: 0.46 ± 0.02 eV

reactant: O=CC(S)=C=CF
product: O=CC(=S)/C=C/F
barrier: 2.11 ± 0.02 eV
reaction energy: -0.75 ± 0.02 eV

reactant: O=CC(S)=C=CF
product: O=CC(=S)/C=C\F
barrier: 2.11 ± 0.02 eV
reaction energy: -0.66 ± 0.02 eV

reactant: O=CC(S)=C=CF
product: O/C=C(/S)C#CF
barrier: 2.37 ± 0.02 eV
reaction energy: 0.90 ± 0.02 eV

reactant: O=CC(S)=C=CF
product: C#CC(=S)C=O.F
barrier: 2.39 ± 0.02 eV
reaction energy: 0.54 ± 0.02 eV

* * *

reactant: CN(N)C(C)([SiH3])CCO
product: C/N=C(\C)CCO.N[SiH3]
barrier: 1.99 ± 0.03 eV
reaction energy: -1.36 ± 0.03 eV

reactant: CN(N)C(C)([SiH3])CCO
product: C[NH+](N)C(C)([SiH2-])CCO
barrier: 2.54 ± 0.03 eV
reaction energy: 1.95 ± 0.03 eV

reactant: CN(N)C(C)([SiH3])CCO
product: CC(CCO)[SiH2]N(C)N
barrier: 3.09 ± 0.03 eV
reaction energy: -1.00 ± 0.03 eV

reactant: CN(N)C(C)([SiH3])CCO
product: C=CC(C)([SiH3])N(C)N.O
barrier: 3.17 ± 0.03 eV
reaction energy: 0.58 ± 0.03 eV

* * *

reactant: CON1C=C=C(C(C)N)CN1
product: C=N.CO/N=C/C#CC(C)N
barrier: 0.89 ± 0.04 eV
reaction energy: -0.57 ± 0.04 eV

reactant: CON1C=C=C(C(C)N)CN1
product: CC(N)C1=C=CN=[NH+]C1.C[O-]
barrier: 1.07 ± 0.10 eV
reaction energy: 0.99 ± 0.09 eV

* * *

reactant: CC1(F)OS1.C[C@@H]1CN[C@H]1Cl
product: CC(=O)F.CC1C[NH+]([S-])C1Cl
barrier: 0.83 ± 0.03 eV
reaction energy: -0.94 ± 0.03 eV

* * *

reactant: C/C(C=N)=C\F.C1=NCNON1
product: C/C(=C\F)C(N)N1C=NONC1
barrier: 0.89 ± 0.04 eV
reaction energy: -0.89 ± 0.04 eV

reactant: C/C(C=N)=C\F.C1=NCNON1
product: C[C@@H](C=N)[C@@H](F)N1C=NONC1
barrier: 1.88 ± 0.04 eV
reaction energy: -1.15 ± 0.04 eV

* * *

reactant: OC#CB(CF)N=C=CO
product: OC1=C=[B-](CF)[N+]#CC1O
barrier: 1.40 ± 0.03 eV
reaction energy: 1.05 ± 0.03 eV

reactant: OC#CB(CF)N=C=CO
product: [O-]C=C=[NH+]B(C#CO)CF
barrier: 2.22 ± 0.03 eV
reaction energy: 0.68 ± 0.03 eV

reactant: OC#CB(CF)N=C=CO
product: O=C=C=[B-](CF)/N=C/C=[OH+]
barrier: 2.28 ± 0.03 eV
reaction energy: 0.35 ± 0.09 eV

reactant: OC#CB(CF)N=C=CO
product: OC#CN1B(CF)/C1=C\O
barrier: 2.32 ± 0.04 eV
reaction energy: 1.62 ± 0.03 eV

reactant: OC#CB(CF)N=C=CO
product: O=C/C=N/B(C#CO)CF
barrier: 2.39 ± 0.09 eV
reaction energy: -0.77 ± 0.03 eV

reactant: OC#CB(CF)N=C=CO
product: O=C=CB(CF)N=C=CO
barrier: 2.62 ± 0.03 eV
reaction energy: -1.44 ± 0.03 eV

* * *

reactant: N=C(ON)C1(NCN)[BH2-][OH+]C1
product: BOC/C(NCN)=C(\N)ON
barrier: 0.37 ± 0.03 eV
reaction energy: -0.86 ± 0.03 eV

reactant: N=C(ON)C1(NCN)[BH2-][OH+]C1
product: C=NC1(C(=N)ON)[BH2-][OH+]C1.N
barrier: 2.38 ± 0.03 eV
reaction energy: 0.59 ± 0.03 eV

* * *

reactant: COC#CC(C)ONC(C)=O
product: COC#CC(C)O/N=C(\C)O
barrier: 1.90 ± 0.03 eV
reaction energy: 0.19 ± 0.03 eV

reactant: COC#CC(C)ONC(C)=O
product: CC(=O)N=O.CC=C=COC
barrier: 2.19 ± 0.03 eV
reaction energy: 1.15 ± 0.09 eV

reactant: COC#CC(C)ONC(C)=O
product: CC(=N)O.COC#CC(C)=O
barrier: 2.20 ± 0.03 eV
reaction energy: -1.16 ± 0.03 eV

reactant: COC#CC(C)ONC(C)=O
product: COC1=C=C(C)ONC1(C)O
barrier: 2.43 ± 0.04 eV
reaction energy: 0.21 ± 0.03 eV